Isomers by computed energy, kcal/mol (gas phase, no zero-point energy; best shapes found; ±0.5 kcal/mol)

isomer,energy
O=CSC1CCOC1,0.0
C=C(CCO)SC=O,8.4
C=CC(CO)SC=O,9.8

---

isomer,energy
CC1=NC[SiH]1C,0.0
C[C@@H]1N=C[Si@@H]1C,4.7
C/[SiH]=C(/C)C=N,14.7
C[Si@H]1[C@@H]2N[C@@]21C,31.3
C[Si-]1[C@@H]2[NH2+][C@@]21C,58.2